Lowest calculated barriers found (electronic energies, gas phase; from a machine-learned potential)

Reactions of C=C/C=C(\C=O)C(=O)B(O)O

| product | reaction energy (kcal/mol) | barrier (kcal/mol) | kind |
|---|---|---|---|
| C/C=C\C(=C=O)C(=O)B(O)O | -5.7 ± 0.8 | 30.5 ± 0.8 | [1,5] hydrogen shift |
| O=C1CC=CC1C(=O)B(O)O | -18.1 ± 0.8 | 56.8 ± 2.1 |  |
| O=C(B(O)O)C1=CO[C@@H]2C[C@H]12 | +4.3 ± 0.8 | 58.7 ± 2.2 |  |
| C=C[C@@H]1OB(O)C(=O)[C@H]1C=O | +5.4 ± 0.8 | 87.0 ± 0.8 |  |
| C=CCC1(C=O)OB(O)C1=O | +24.6 ± 0.8 | 89.2 ± 0.8 |  |